Calculated start, saddle point and product (gas phase, no zero-point energy; ±0.8 kcal/mol)

N=NCC=C=C(N)N1CC1=O → C=C/C=C(\N)N1CC1=O.N#N (loss of nitrogen)

Reactant (Å):
N -1.776 -0.472 2.145
N -1.093 0.306 2.820
C -0.343 1.411 2.138
C -0.691 1.656 0.700
C -0.112 1.025 -0.294
C 0.545 0.335 -1.203
N 1.732 0.716 -1.828
N 0.085 -0.935 -1.615
C -0.293 -2.082 -0.710
C 0.796 -2.095 -1.695
O 1.744 -2.598 -2.217
H -1.746 -0.225 1.135
H -0.524 2.293 2.749
H 0.706 1.138 2.249
H -1.510 2.341 0.499
H 1.871 0.268 -2.720
H 1.863 1.712 -1.881
H -1.271 -2.502 -0.895
H 0.007 -1.994 0.331

Transition state (Å), 6 kcal/mol above it:
N -1.952 -0.086 1.686
N -1.791 0.851 2.395
C -0.620 2.022 1.918
C -0.567 2.010 0.490
C -0.280 0.849 -0.137
C 0.420 0.038 -0.912
N 1.695 0.304 -1.428
N -0.056 -1.265 -1.203
C 0.248 -2.540 -0.419
C 0.654 -2.253 -1.799
O 1.297 -2.498 -2.779
H -1.356 0.005 0.716
H -0.971 2.930 2.389
H 0.224 1.583 2.437
H -1.134 2.767 -0.047
H 1.854 -0.123 -2.330
H 1.917 1.286 -1.437
H -0.631 -3.107 -0.157
H 1.036 -2.480 0.325

Product (Å), at -80 kcal/mol:
N -2.609 -1.985 1.655
N -3.023 -1.299 2.405
C 0.012 2.461 2.030
C 0.323 1.995 0.813
C 0.024 0.655 0.359
C 0.239 0.215 -0.896
N 0.772 0.940 -1.948
N -0.047 -1.115 -1.243
C 0.286 -2.351 -0.451
C 0.743 -2.058 -1.817
O 1.397 -2.293 -2.788
H -0.401 -0.043 1.067
H 0.267 3.466 2.330
H -0.507 1.839 2.749
H 0.849 2.653 0.130
H 0.650 0.513 -2.851
H 0.547 1.920 -1.952
H -0.558 -2.988 -0.228
H 1.022 -2.229 0.340

Bond lengths, start to saddle to product (Å; atoms in order): N1–H12 1.04, 1.14, 3.00; N2–C3 1.50, 1.72, 4.85; C5–H12 2.50, 1.61, 1.08